Computed reactions, easiest found (gas phase, electronic energies; reactants and products apart; from a machine-learned potential)

**CC(=N)OC(C)C=O**

| product | reaction energy (kcal/mol) | barrier (kcal/mol) |
|---|---|---|
| CC1=N[C@H](O)[C@H](C)O1 | -10.3 ± 0.6 | 37.1 ± 0.6 |
| CC1=N[C@H](O)[C@@H](C)O1 | -11.2 ± 0.6 | 38.0 ± 0.6 |
| C=C1N[C@H](O)[C@H](C)O1 | 2.9 ± 0.6 | 45.9 ± 0.6 |
| CC#N.CC(O)C=O | 8.9 ± 0.6 | 63.0 ± 0.6 |
| CC(N)=O.CC=C=O | 4.4 ± 0.6 | 69.4 ± 0.6 |
| C=CC=O.CC(=N)O | 14.4 ± 0.6 | 71.7 ± 0.6 |
| CC(=N)O/C(C)=C/O | 11.5 ± 0.6 | 73.0 ± 0.6 |
| C=C=N.CC(O)C=O | 36.8 ± 0.6 | 82.9 ± 0.6 |
| C.CC(C=O)OC#N | 28.5 ± 0.6 | 108.2 ± 0.6 |


**CC1CC(Cl)(Cl)CN1**

| product | reaction energy (kcal/mol) | barrier (kcal/mol) |
|---|---|---|
| CC1C=C(Cl)CN1.Cl | 17.6 ± 0.6 | 51.3 ± 0.6 |
| C=CCC(Cl)(Cl)CN | 11.9 ± 0.6 | 69.9 ± 0.6 |
| C[C@H]1NC[C@@H](Cl)[C@H]1Cl | 0.5 ± 0.6 | 72.0 ± 0.6 |
| CC1=NCC(Cl)(Cl)C1.[H][H] | 24.2 ± 0.6 | 100.5 ± 0.6 |
| C=NC(C)CC(Cl)Cl | 14.5 ± 0.6 | 110.1 ± 0.6 |


**FC#C/N=C1/[C@H]2N[Si@@H]12**

| product | reaction energy (kcal/mol) | barrier (kcal/mol) |
|---|---|---|
| N=CC1=[SiH]C(F)=C=N1 | -14.6 ± 2.1 | 9.6 ± 0.6 |
| FC#C/N=C1/C[NH+]=[Si-]1 | -33.1 ± 0.6 | 17.2 ± 0.6 |
| FC=C=NC1=[Si]2NC12 | -42.0 ± 0.6 | 26.8 ± 0.9 |


**C/C=C(\C#COC)CS**

| product | reaction energy (kcal/mol) | barrier (kcal/mol) |
|---|---|---|
| C/C=C(/CS)C(C)=C=O | -38.9 ± 0.6 | 50.6 ± 2.1 |
| CCC1(C#COC)CS1 | 0.5 ± 0.6 | 51.1 ± 2.1 |
| CCC1=C=C(OC)SC1 | -2.6 ± 0.6 | 61.1 ± 0.6 |
| CCC(=C=C1CO1)CS | 8.0 ± 0.6 | 77.5 ± 0.6 |


**N#CCl.SC1=NOCC1**

| product | reaction energy (kcal/mol) | barrier (kcal/mol) |
|---|---|---|
| N=C(Cl)N1OCCC1=S | -16.8 ± 0.6 | 17.3 ± 0.6 |
| N=C(Cl)N1OCC=C1S | -0.6 ± 0.6 | 42.5 ± 0.6 |


**CC(=C=O)N=O.OC/C(Br)=N/P**

| product | reaction energy (kcal/mol) | barrier (kcal/mol) |
|---|---|---|
| C/C(N=O)=C(\O)OC/C(Br)=N/P | -15.2 ± 0.8 | 26.3 ± 0.9 |
| CC(N=O)C(=O)OC/C(Br)=N/P | -28.5 ± 0.8 | 37.6 ± 0.8 |
| CC(C=O)(N=O)P/N=C(\Br)CO | -19.8 ± 0.8 | 44.1 ± 2.2 |
| CC(N=O)C(=O)P/N=C(\Br)CO | -19.9 ± 0.8 | 44.4 ± 0.9 |


**O=C[C@H]1C[C@@]1(F)Cl**

| product | reaction energy (kcal/mol) | barrier (kcal/mol) |
|---|---|---|
| O=C/C=C(/F)CCl | -11.2 ± 0.5 | 54.5 ± 2.1 |
| O=C=CCC(F)Cl | -12.2 ± 0.5 | 55.6 ± 2.1 |
| O/C=C\C=C(\F)Cl | -4.7 ± 0.5 | 58.0 ± 0.5 |
| O/C=C1/CC1(F)Cl | 18.1 ± 0.5 | 70.0 ± 0.5 |
| F.O=CC1=C(Cl)C1 | 35.4 ± 0.5 | 79.6 ± 0.5 |
| F.O=CC1C=C1Cl | 34.1 ± 0.5 | 81.1 ± 0.5 |


**CC[C@H](OC)[C@@H]1BO1**

| product | reaction energy (kcal/mol) | barrier (kcal/mol) |
|---|---|---|
| B=O.C=C(CC)OC | -19.7 ± 0.6 | 40.2 ± 0.6 |
| CC[C@@H]1OC[C@H]1BO | -26.2 ± 0.6 | 56.4 ± 0.6 |
| CCC(OC)C1=[O+][BH2-]1 | 20.1 ± 0.6 | 59.8 ± 0.6 |
| CC/C=C1\BO1.CO | 22.1 ± 0.6 | 72.8 ± 0.6 |